Easiest reactions found, calculated (electronic energies, gas phase; products apart; closed-shell steps only)

product, reaction energy, barrier (kJ/mol)

Reactions of C=CC[C@H]1CC[C@@H](C=C)CC1
C=CC.C=CC1CC=CCC1	89 ± 2	266 ± 2
C=CC[C@@H]1CC[C@H]2C[C@@H]1[C@@H]2C	28 ± 2	301 ± 9
C=C/C=C/CCC(C=C)CC	64 ± 2	527 ± 2
C=C=CCCC(CC)CC=C	133 ± 2	565 ± 2

Reactions of CS(=O)(=O)[C@H]1CC[C@@H](C(=O)O)CC1
C=CC(CCC=S(C)(=O)O)C(=O)O	296 ± 4	409 ± 4

Reactions of CS[C@H]1CC[C@@H](CC(=O)O)CC1
CS[C@H]1CC[C@@H](C)CC1.O=C=O	-21 ± 4	324 ± 4
CS[C@H]1CC[C@@H](C=C=O)CC1.O	158 ± 4	329 ± 4

Reactions of CNC(C)(/N=C/[SiH](C)C)NC
CNC(C)(NC)NC=[Si](C)C	86 ± 3	245 ± 3
CN[C-](C)[NH2+]C.C[SiH](C)C#N	208 ± 3	299 ± 4
C.C/N=C(\N=C\[SiH](C)C)NC	17 ± 3	352 ± 3